Loss of methylamine: 4 computed examples (gas phase, electronic energies; products apart; closed-shell steps only)

(reaction energy, barrier; kJ/mol)
CNC(N)(O)S/C=C\O | CN.NC(=O)S/C=C\O | +2 ± 3 | 154 ± 3
CN[C@](O)(CS)[C@@H](C)CCF | CC(CCF)C(=O)CS.CN | +49 ± 3 | 156 ± 3
CNN(O)C(=O)CCCN | CN.NCCCC(=O)N=O | +99 ± 9 | 208 ± 3
CNC1(C)SCC=C1O[SiH3] | CN.Cc1sccc1O[SiH3] | +14 ± 3 | 236 ± 3